Calculated reaction path (gas phase, electronic energies; machine-learned potential, ±0.7 kcal/mol)

CC(=O)OCC(=O)N(C)C → C=C1OCC(O)(N(C)C)O1

Start (Å)
C -0.90 0.43 -0.58
C 0.47 -0.23 -0.41
O 1.46 0.44 -0.21
N 0.49 -1.59 -0.52
C -0.71 -2.40 -0.56
C 1.73 -2.28 -0.22
O -0.78 1.82 -0.40
C -0.62 2.19 0.90
C -0.27 3.64 1.00
O -0.74 1.43 1.81
H -1.26 0.29 -1.60
H -1.62 0.01 0.12
H -1.51 -1.89 -1.08
H -0.49 -3.32 -1.11
H -1.05 -2.68 0.44
H 1.73 -2.66 0.80
H 2.55 -1.59 -0.35
H 1.84 -3.12 -0.91
H -0.87 4.23 0.31
H 0.78 3.75 0.71
H -0.40 3.97 2.02

Saddle point (Å), 54 kcal/mol above the start
C -1.19 0.51 -0.96
C 0.16 -0.01 -0.51
O 1.19 0.79 -0.57
N 0.38 -1.28 -0.26
C -0.73 -2.22 -0.15
C 1.66 -1.72 0.28
O -1.30 1.85 -0.58
C -0.69 1.98 0.71
C 0.04 3.13 0.84
O -0.71 0.94 1.40
H -1.23 0.48 -2.05
H -1.98 -0.10 -0.54
H -1.40 -2.13 -0.99
H -0.31 -3.22 -0.15
H -1.27 -2.05 0.78
H 1.53 -1.97 1.33
H 2.39 -0.94 0.17
H 1.98 -2.61 -0.27
H -0.10 3.93 0.12
H 0.95 1.72 -0.24
H 0.50 3.35 1.79

Product (Å), 35 kcal/mol from the start
C -0.79 0.58 -1.42
C 0.36 0.11 -0.54
O 1.59 0.54 -1.02
N 0.44 -1.30 -0.35
C -0.69 -1.86 0.38
C 1.69 -1.75 0.26
O -1.09 1.87 -0.89
C -0.72 1.87 0.42
C -1.09 2.80 1.29
O 0.07 0.81 0.70
H -0.47 0.68 -2.45
H -1.66 -0.06 -1.35
H -1.64 -1.56 -0.07
H -0.62 -2.94 0.32
H -0.69 -1.56 1.43
H 1.80 -1.40 1.29
H 2.54 -1.41 -0.33
H 1.68 -2.84 0.26
H -1.75 3.59 0.98
H 1.57 1.50 -1.06
H -0.71 2.76 2.30

Bond lengths, start to saddle to product (Å; atoms in order): C9–H20 1.09, 1.99, 3.78; C2–O10 3.03, 2.30, 1.45; O3–H20 3.51, 1.02, 0.96